Calculated reactions, lowest barriers found (gas phase, no zero-point energy; relative to separate molecules; products apart, ions in contact; closed-shell steps only)

Reactions of CC1=NCNO/C1=C/SCN

| product | barrier (kcal/mol) | reaction energy (kcal/mol) |
|---|---|---|
| C=N.CC1=NCNOC1C=S | 44 ± 1 | 26 ± 1 |

Reactions of CPC(C)OC#CCO

| product | barrier (kcal/mol) | reaction energy (kcal/mol) |
|---|---|---|
| C/C=P\C.O=C=CCO | 24 ± 1 | -16 ± 1 |
| C=CPC.O=C=CCO | 33 ± 1 | -14 ± 1 |
| C/C=P\C.OC#CCO | 54 ± 1 | 16 ± 1 |

Reactions of COC([O-])(/C=C/C(F)F)OC

| product | barrier (kcal/mol) | reaction energy (kcal/mol) |
|---|---|---|
| COC(=O)C([CH-]C(F)F)OC | 16 ± 1 | 10 ± 1 |
| COC(=O)/C=C/C(F)F.C[O-] | 17 ± 1 | 10 ± 1 |
| COC.O=C([O-])/C=C/C(F)F | 66 ± 1 | -19 ± 1 |
| C=O.CO.O=[C-]/C=C/C(F)F | 82 ± 2 | 70 ± 2 |

Reactions of C=CCN(C)C(O)=C=C(C)N

| product | barrier (kcal/mol) | reaction energy (kcal/mol) |
|---|---|---|
| C=CCC(/C(O)=N/C)=C(/C)N | 23 ± 1 | -32 ± 1 |
| C=CCC(/C(O)=N\C)=C(/C)N | 32 ± 1 | -33 ± 1 |
| C.C=CCN(C)C(=O)C#CN | 61 ± 1 | 1 ± 1 |
| C=CCNC.CC(N)=C=C=O | 71 ± 1 | 5 ± 1 |

Reactions of C[C@H]1C[C@@](O)(Cl)C(C)(C)O1

| product | barrier (kcal/mol) | reaction energy (kcal/mol) |
|---|---|---|
| CC1CC(=O)C(C)(C)O1.Cl | 33 ± 1 | 6 ± 1 |
| C=CCC(O)(Cl)C(C)(C)O | 67 ± 1 | 9 ± 1 |
| C/C=C/C(O)(Cl)C(C)(C)O | 82 ± 1 | 9 ± 1 |
| CC(C)OC(C)(C)C(=O)Cl | 84 ± 1 | 4 ± 1 |
| CC(C)OC(C)CC(=O)Cl | 85 ± 1 | 3 ± 1 |

Reactions of C/C=N/C1CC1.C=CC1(P)CO1

| product | barrier (kcal/mol) | reaction energy (kcal/mol) |
|---|---|---|
| C[C@H]1N=CCCC[C@@H]1[C@]1(P)CO1 | 53 ± 1 | -42 ± 1 |

Reactions of CC1=C(CCO)N(N)CO1

| product | barrier (kcal/mol) | reaction energy (kcal/mol) |
|---|---|---|
| C=C1C(C)OCN1N.C=O | 40 ± 1 | 20 ± 1 |
| C[C@]12OCC[C@@H]1N(N)CO2 | 67 ± 1 | 10 ± 1 |

Reactions of COC(=O)C1=C(F)CC1

| product | barrier (kcal/mol) | reaction energy (kcal/mol) |
|---|---|---|
| C=C(F)C(=C)C(=O)OC | 36 ± 1 | -7 ± 1 |
| C=O.O=C=C1CCC1F | 68 ± 1 | 37 ± 1 |
| CO/C(O)=C1/CC=C1F | 81 ± 1 | 29 ± 1 |
| CO/C(O)=C1\CC=C1F | 83 ± 1 | 30 ± 1 |